[1,3] hydrogen shift, calculated barrier and reaction energy (electronic energies, gas phase; closed-shell steps only; from a machine-learned potential, ±0.5 kcal/mol)

barrier, reaction energy in kcal/mol
C/N=C1\NC(C)=C1F | CNC1=NC(C)=C1F | 86 | 18
C/C(N)=C(/N)O | C/C(N)=C(/[NH3+])[O-] | 39 | 18
CCCCC(N)NO | CCC[CH-]C([NH3+])NO | 73 | 72
C=C1OC2=C=C[C@H]1C[C@@H]2C | CC1=C2C=C=C(O1)C(C)C2 | 87 | 54